Calculated reactions, lowest barriers found (gas phase, no zero-point energy; products in contact; from a machine-learned potential)

Start: [O-]CC(Cl)B(O)O
  [O-]B(O)C(Cl)CO   activation energy 2.3 ± 0.5 kcal/mol, reaction energy -27.8 ± 0.5 kcal/mol  ([1,5] hydrogen shift)
  O[B-]1(O)OCC1Cl   activation energy 8.4 ± 0.5 kcal/mol, reaction energy -21.0 ± 0.5 kcal/mol  (ring closure (ring of 4))
  OB(O)C1CO1.[Cl-]   activation energy 34.9 ± 0.5 kcal/mol, reaction energy -30.8 ± 0.5 kcal/mol  (loss of chloride)

* * *

Start: [O-]CC(Cl)c1ccc(F)cc1
  OCC(Cl)c1[c-]cc(F)cc1   activation energy 12.0 ± 0.8 kcal/mol, reaction energy 11.1 ± 0.8 kcal/mol  ([1,5] hydrogen shift)
  FC1=CC2OCC=C2C=C1.[Cl-]   activation energy 17.8 ± 0.8 kcal/mol, reaction energy -4.3 ± 0.8 kcal/mol  (loss of chloride)
  OC[C-](Cl)c1ccc(F)cc1   activation energy 30.3 ± 0.8 kcal/mol, reaction energy 6.0 ± 0.8 kcal/mol  ([1,3] hydrogen shift)
  Fc1ccc(C2CO2)cc1.[Cl-]   activation energy 40.8 ± 2.2 kcal/mol, reaction energy -18.6 ± 0.8 kcal/mol  (loss of chloride)
  FC12C=CC(=CCO1)C=C2.[Cl-]   activation energy 59.3 ± 0.8 kcal/mol, reaction energy 44.1 ± 0.8 kcal/mol  (loss of chloride)

* * *

Start: C[Si](C)(C)C(Cl)C[O-]
  C[Si](C)(C)CC=O.[Cl-]   activation energy 23.6 ± 0.6 kcal/mol, reaction energy -55.8 ± 0.6 kcal/mol  (loss of chloride)

* * *

Start: [O-]CC(Cl)c1ccc(C(F)(F)F)cc1
  FC(F)(F)c1ccc(C2CO2)cc1.[Cl-]   activation energy 4.5 ± 1.0 kcal/mol, reaction energy -17.9 ± 1.0 kcal/mol  (loss of chloride)
  OCC(Cl)c1[c-]cc(C(F)(F)F)cc1   activation energy 11.7 ± 1.0 kcal/mol, reaction energy 10.7 ± 1.0 kcal/mol  ([1,5] hydrogen shift)
  FC(F)(F)C1=CC2OCC=C2C=C1.[Cl-]   activation energy 17.2 ± 1.0 kcal/mol, reaction energy -3.5 ± 1.0 kcal/mol  (loss of chloride)
  OC[C-](Cl)c1ccc(C(F)(F)F)cc1   activation energy 28.2 ± 1.0 kcal/mol, reaction energy -2.6 ± 1.0 kcal/mol  ([1,3] hydrogen shift)
  FC(F)(F)c1ccc(OC[CH-]Cl)cc1   activation energy 39.6 ± 1.0 kcal/mol, reaction energy 28.0 ± 1.0 kcal/mol  ([1,3] shift of a group)
  O[CH-]C(Cl)c1ccc(C(F)(F)F)cc1   activation energy 61.0 ± 1.0 kcal/mol, reaction energy 33.7 ± 1.0 kcal/mol  ([1,2] hydrogen shift)

* * *

Start: [O-]CC(Cl)C(F)(F)F
  FC(F)(F)C1CO1.[Cl-]   activation energy 7.3 ± 0.6 kcal/mol, reaction energy -18.3 ± 0.6 kcal/mol  (loss of chloride)
  OC[C-](Cl)C(F)(F)F   activation energy 26.1 ± 0.6 kcal/mol, reaction energy 2.8 ± 0.6 kcal/mol  ([1,3] hydrogen shift)
  FC1(F)OCC1Cl.[F-]   activation energy 35.1 ± 0.6 kcal/mol, reaction energy -0.5 ± 0.6 kcal/mol  (loss of fluoride)
  O/C=C/C(F)(F)F.[Cl-]   activation energy 43.9 ± 0.6 kcal/mol, reaction energy -50.6 ± 0.6 kcal/mol  (loss of chloride)
  C=CC(F)(F)F.[O-]Cl   activation energy 51.9 ± 2.1 kcal/mol, reaction energy 34.2 ± 0.6 kcal/mol

* * *

Start: CC(C)C(Cl)C[O-]
  CC(C)=CCO.[Cl-]   activation energy 19.5 ± 0.5 kcal/mol, reaction energy -25.6 ± 0.5 kcal/mol  (loss of chloride)
  CC(C)[C-](Cl)CO   activation energy 36.4 ± 0.5 kcal/mol, reaction energy 19.7 ± 0.5 kcal/mol  ([1,3] hydrogen shift)
  CC(C)C(Cl)[CH-]O   activation energy 60.1 ± 0.5 kcal/mol, reaction energy 37.1 ± 0.5 kcal/mol  ([1,2] hydrogen shift)
  C=CC(C)C.[O-]Cl   activation energy 68.0 ± 0.5 kcal/mol, reaction energy 40.2 ± 0.5 kcal/mol

* * *

Start: CS(=O)(=O)C(Cl)C[O-]
  C=S(=O)([O-])C(Cl)CO   activation energy 5.2 ± 0.6 kcal/mol, reaction energy -1.9 ± 0.6 kcal/mol  ([1,5] hydrogen shift)
  CS1(=O)([O-])OCC1Cl   activation energy 21.1 ± 0.6 kcal/mol, reaction energy 20.2 ± 0.6 kcal/mol  (ring closure (ring of 4))
  CS(=O)([O-])=C(Cl)CO   activation energy 29.0 ± 0.6 kcal/mol, reaction energy -0.2 ± 0.6 kcal/mol  ([1,3] hydrogen shift)
  CS(=O)[O-].ClC1CO1   activation energy 33.6 ± 0.6 kcal/mol, reaction energy 7.8 ± 0.6 kcal/mol
  CS(=O)(=O)CC=O.[Cl-]   activation energy 39.3 ± 0.6 kcal/mol, reaction energy -41.9 ± 0.6 kcal/mol  (loss of chloride)
  CS(=O)(=O)C1CO1.[Cl-]   activation energy 43.5 ± 0.6 kcal/mol, reaction energy -13.5 ± 0.6 kcal/mol  (loss of chloride)
  COCC(Cl)S(=O)[O-]   activation energy 56.1 ± 0.7 kcal/mol, reaction energy -13.8 ± 0.6 kcal/mol  ([1,4] shift of a group)

* * *

Start: CC(=O)CC(Cl)C[O-]
  CC(=O)CC1CO1.[Cl-]   activation energy 6.2 ± 0.6 kcal/mol, reaction energy -16.3 ± 0.6 kcal/mol  (loss of chloride)
  C=C([O-])CC(Cl)CO   activation energy 7.1 ± 0.6 kcal/mol, reaction energy -11.2 ± 0.6 kcal/mol  ([1,6] hydrogen shift)
  CC(=O)C[C-](Cl)CO   activation energy 38.0 ± 0.6 kcal/mol, reaction energy 18.8 ± 0.6 kcal/mol  ([1,3] hydrogen shift)